Calculated reactions, lowest barriers found (gas phase, no zero-point energy; products apart; closed-shell steps only; from a machine-learned potential)

reaction, reaction energy, barrier (kcal/mol)
C=C=C=CN(CCN)N=C=O >> C=C=C(/C=N/CCN)OC#N  -8 ± 1  34 ± 1
C=C=C=CN(CCN)N=C=O >> C=C=C=C=NCCN.N#CO  +16 ± 1  53 ± 2
CSCC(CC(C)(C)O)SC >> C=C(C)CC(CSC)SC.O  +17 ± 1  70 ± 1
CSCC(CC(C)(C)O)SC >> C.CSCC(CC(C)=O)SC  +8 ± 1  88 ± 1
CSCC(CC(C)(C)O)SC >> CC(C)=O.CSCC(C)SC  +12 ± 1  90 ± 1
CSCC(CC(C)(C)O)SC >> C.CS[C@@H]1[C@H](SC)C[C@]1(C)O  +25 ± 1  105 ± 2
CSCC(CC(C)(C)O)SC >> C.CSCC(/C=C(/C)O)SC  +22 ± 1  114 ± 1
CSCC(CC(C)(C)O)SC >> CS/C=C/C(C)(C)O.CSC  +25 ± 1  115 ± 1